Computed reactions and their energies (gas phase, no zero-point energy; products apart; ±3 kJ/mol)

reaction, reaction energy (kJ/mol)
C[C@H]1CC=C[C@@H]1C#CSCN>>C=N.C[C@H]1CC=C[C@@H]1C=C=S,53